Loss of ethanol, calculated (gas phase, electronic energies; products apart; closed-shell steps only)

barrier, reaction energy in kcal/mol
- CCOC(N)(O)PC → CCO.CPC(N)=O: 33.6 ± 0.6, -4.2 ± 0.6
- CCOC(C)=C=C(F)NC → CC#C/C(F)=N/C.CCO: 42.4 ± 0.7, 12.5 ± 0.7
- CCOC(N)(O)PC → CCO.CPC(=N)O: 45.8 ± 0.6, 7.9 ± 0.6
- CCOC(N)(O)PC → C/P=C(\N)O.CCO: 49.1 ± 0.6, 11.9 ± 0.6
- CCOC(O)C(=O)CC → CCC(=O)C=O.CCO: 53.1 ± 0.4, 18.3 ± 0.4
- CCC(O)(CCO)C(C)(C)Cl → CCC(=O)C(C)(C)Cl.CCO: 88.9 ± 0.8, 7.3 ± 0.8